Calculated reactions, lowest barriers found (electronic energies, gas phase; products apart; closed-shell steps only)

{
 "reactant": "CC[Si](C)(Cl)/C=C\\Cl",
 "reactions_kj_mol": [
  {
   "product": "C/[Si](Cl)=C/CCl.C=C",
   "barrier": 279,
   "reaction_energy": 241,
   "error": 2,
   "type": "loss of ethylene"
  },
  {
   "product": "C[Si@@]1(Cl)CC[C@@H]1CCl",
   "barrier": 296,
   "reaction_energy": 8,
   "error": 9
  },
  {
   "product": "C/C=[Si](C)\\C=C/Cl.Cl",
   "barrier": 345,
   "reaction_energy": 327,
   "error": 2,
   "type": "loss of hydrogen chloride"
  },
  {
   "product": "C=C(Cl)[Si](C)(Cl)CC",
   "barrier": 358,
   "reaction_energy": -3,
   "error": 2
  }
 ]
}